Loss of methanol, calculated (gas phase, no zero-point energy; products apart, ions in contact; closed-shell steps only)

barrier, reaction energy in kcal/mol
COC(=O)C(C#N)C[SiH3] → CO.N#CC(=C=O)C[SiH3]: 74.1 ± 0.6, 39.1 ± 0.6
COC(=O)C(C)C#N → CC(=C=O)C#N.CO: 73.5 ± 0.6, 39.5 ± 0.6
COC(C)C#N → C=CC#N.CO: 72.4 ± 0.4, 17.0 ± 0.4
CON(C)C(=O)CS → C=NC(=O)CS.CO: 66.6 ± 0.6, -9.5 ± 0.6
CON(C)C(=O)CS → CN1SCC1=O.CO: 62.2 ± 2.1, -8.9 ± 0.6
COO[C@@H](C)[C@H](C)N → CC(=O)C(C)N.CO: 42.0 ± 2.1, -51.3 ± 0.6
CO[C@@H](O)[C@H]1O[C@@H]1C=O → CO.O=C[C@H]1O[C@@H]1C=O: 45.7 ± 0.4, 15.8 ± 0.4
C[C@@H]1CN=C(Cl)[C@]1(C)CO → C=C1C(Cl)=NCC1C.CO: 78.0 ± 2.1, 26.3 ± 0.7
COC(=O)COS(=O)(=O)[O-] → CO.O=C=COS(=O)(=O)[O-]: 78.9 ± 0.7, 34.4 ± 0.7
CO[C@@H](C)[C@@H](C)CSN → C/C=C(/C)CSN.CO: 72.7 ± 0.6, 16.2 ± 0.6
C=C(F)SC(C)(CC)OC → C=C(F)SC(=C)CC.CO: 70.0 ± 0.7, 18.7 ± 0.7
COCC(C)C#N → C=C(C)C#N.CO: 66.2 ± 0.5, 15.0 ± 0.5